Lowest calculated barriers found (electronic energies, gas phase; reactants and products apart; closed-shell steps only; machine-learned potential)

product, reaction energy, barrier (kcal/mol)

# C=C(S)S.CN1NC=C1P
CN1NCC1(P)CC(=S)S	-29.8 ± 0.7	13.5 ± 0.8  (addition)
CN1N[C@@H](CC(=S)S)[C@@H]1P	-33.1 ± 0.7	17.1 ± 0.7  (addition)
CN1N=CC1(P)CC(S)S	-28.6 ± 0.7	31.6 ± 0.7  (addition)
# FC1(OC=S)CC1
C=C(F)CSC=O	-21.3 ± 0.5	44.0 ± 0.5
O=CSC1(F)CC1	-8.8 ± 0.5	54.3 ± 0.5  ([1,3] shift of a group)
O=C(F)CCC=S	-34.9 ± 0.5	56.0 ± 0.5
FC1=CC1.O=CS	44.2 ± 0.5	61.8 ± 0.5
FC=S.O=C1CC1	26.5 ± 0.5	69.2 ± 0.5
F.S=COC1=CC1	44.1 ± 0.5	79.7 ± 0.5  (loss of hydrogen fluoride)
# COC(CP(C)C)(OC)SC
COC(=CP(C)C)OC.CS	19.4 ± 0.8	45.7 ± 0.8  (loss of methanethiol)
CO.CO/C(=C/P(C)C)SC	18.0 ± 0.8	59.0 ± 0.8  (loss of methanol)
COC(=O)CP(C)C.CSC	-16.7 ± 0.8	72.0 ± 0.8
CCP(C)CC(O)(OC)SC	-9.7 ± 0.8	104.0 ± 0.8
# CNOCC=O.O=Cc1nnc(O)o1
CNO/C=C/OC(O)c1nnc(O)o1	1.2 ± 1.0	36.9 ± 1.0  (addition)
CNOCC(=O)[C@@]1(O)N=N[C@H](C=O)O1	0.1 ± 1.0	57.8 ± 1.0  (addition)
# COC[O+](COc1ccccc1)[B-](F)(F)F
COCF.FB(F)OCOc1ccccc1	15.5 ± 1.1	35.5 ± 1.1
C=O.CF.FB(F)OCOc1ccccc1	33.1 ± 1.1	82.1 ± 1.1
C.FB(F)F.O=COCOc1ccccc1	-1.5 ± 1.1	88.8 ± 2.3
# C=CC1=C(S)C1.COCC(N)N
CC1(S)C/C1=C\COCC(N)N	-33.4 ± 0.8	90.3 ± 0.9
# O[Si@@H]1C[C@@H](Br)SC1=S
C=CSC(=S)[SiH](O)Br	-12.2 ± 0.6	35.0 ± 0.6
Br.O[SiH]1C=CSC1=S	17.3 ± 0.6	43.9 ± 0.6  (loss of hydrogen bromide)
O[SiH](C=S)CC(=S)Br	20.5 ± 0.6	64.3 ± 0.6
O[SiH](/C=C/Br)C(=S)S	16.2 ± 0.6	68.1 ± 2.1
# CC(C)C(O)=S.CCN(N)C=S
CCN(C=S)NC(=S)C(C)C.O	-5.1 ± 0.8	46.0 ± 0.8